Calculated reaction path (gas phase, electronic energies; machine-learned potential, ±0.6 kcal/mol)

CC[C@@](C)(N)[C@H](C)F → C=CC(C)(N)CC.F (loss of hydrogen fluoride)

Start (Å)
C 0.91 0.63 2.15
C -0.17 0.25 1.15
C 0.33 0.06 -0.28
C 1.16 1.26 -0.75
N 1.19 -1.12 -0.33
C -0.89 -0.06 -1.21
C -1.86 -1.18 -0.91
F -0.42 -0.27 -2.52
H 1.29 1.64 1.97
H 1.74 -0.06 2.09
H 0.51 0.61 3.17
H -0.64 -0.68 1.48
H -0.96 1.01 1.15
H 1.44 1.14 -1.79
H 0.59 2.18 -0.65
H 2.06 1.33 -0.15
H 0.69 -1.94 -0.00
H 1.47 -1.30 -1.28
H -1.42 0.90 -1.23
H -2.37 -1.00 0.03
H -2.60 -1.24 -1.70
H -1.34 -2.13 -0.86

Saddle point (Å), 58.7 kcal/mol above the start
C 0.74 0.94 2.21
C -0.31 0.48 1.21
C 0.27 0.06 -0.15
C 1.11 1.17 -0.77
N 1.10 -1.12 0.02
C -0.95 -0.18 -1.00
C -1.71 -1.36 -1.01
F -0.02 -0.77 -2.69
H 1.19 1.88 1.91
H 1.53 0.19 2.30
H 0.29 1.08 3.19
H -0.86 -0.37 1.62
H -1.05 1.28 1.06
H 1.42 0.87 -1.77
H 0.54 2.09 -0.85
H 1.99 1.34 -0.16
H 0.60 -1.85 0.50
H 1.35 -1.47 -0.90
H -1.36 0.69 -1.51
H -1.45 -2.14 -0.31
H -2.74 -1.30 -1.33
H -0.98 -1.47 -2.05

Product (Å), +11.6 kcal/mol from the start
C 0.80 1.06 2.27
C -0.35 0.60 1.37
C 0.09 0.06 -0.00
C 0.96 1.08 -0.74
N 0.89 -1.14 0.21
C -1.18 -0.16 -0.80
C -1.71 -1.33 -1.14
F 0.57 -1.39 -3.15
H 1.26 1.97 1.89
H 1.57 0.29 2.33
H 0.43 1.27 3.27
H -0.91 -0.20 1.87
H -1.05 1.42 1.22
H 1.22 0.70 -1.73
H 0.44 2.02 -0.86
H 1.88 1.25 -0.19
H 0.35 -1.86 0.68
H 1.21 -1.52 -0.67
H -1.70 0.75 -1.09
H -1.24 -2.27 -0.88
H -2.64 -1.39 -1.69
H -0.18 -1.18 -2.64

Changing bonds at start, saddle and product (Å; atoms numbered as listed): C6–F8 1.40, 2.01, 3.17; C7–H22 1.09, 1.27, 2.14; F8–H22 2.66, 1.35, 0.93